Easiest reactions found, calculated (gas phase, electronic energies; relative to separate molecules; products apart, ions in contact; closed-shell steps only; machine-learned potential)

product, barrier, reaction energy (kJ/mol)

C#N.CSC(=O)CP(C)C
CS/C(=C/P(C)C)OC=N	186 ± 3	54 ± 3
CP(C)CC(=O)C#N.CS	227 ± 3	48 ± 3
CP(C)CC=O.CSC#N	324 ± 3	50 ± 3
CSC1(C=N)CP(C)CO1	365 ± 3	16 ± 3

* * *

C/C=C(O)/C(=C/C)OCC
C/C=C(\O)C(=O)CC.C=C	193 ± 2	1 ± 2

* * *

CCN(CC)[C@]1(C)C[C@@H]1N
CCN(CC)/C(C)=C(/C)N	281 ± 3	-60 ± 3
C=C(C(C)N)N(CC)CC	339 ± 3	-38 ± 3

* * *

CC12CC=C1COCN2
C=CC1=C(C)NCOC1	108 ± 3	-73 ± 3
C=C1CCC1(C)NC=O	226 ± 3	-99 ± 3
CC12C=C[C-]1COC[NH2+]2	269 ± 3	237 ± 3
C=C1CC=C1COCN	331 ± 9	44 ± 3
C[C@]12CC[C@]13COCN32	355 ± 3	24 ± 3
C/C=C1/COCN=C1C	367 ± 3	-82 ± 3
C/C1=N/COC/C=C/C1	460 ± 3	33 ± 3

* * *

C=CC=C.CSC(=O)CC=O
C=C=CCC(O)CC(=O)SC	171 ± 3	-15 ± 3
C=CC(C)CSC(=O)CC=O	366 ± 4	-91 ± 3

* * *

C=P.CSC(=O)CC1CO1
CPO/C(=C\C1CO1)SC	111 ± 3	-71 ± 3
CS/C(=C/C1CO1)OCP	159 ± 3	22 ± 3
C=P[C@](O)(C[C@H]1CO1)SC	184 ± 3	-31 ± 3
C=PO[C@H](C[C@@H]1CO1)SC	184 ± 3	-73 ± 3
C=[PH](C)OC(=S)CC1CO1	200 ± 3	-34 ± 3

* * *

CSC(=O)CP(C)C.F
CSC(O)(F)CP(C)C	150 ± 3	16 ± 3
CP(C)CC(=O)F.CS	161 ± 3	24 ± 3

* * *

C=[N+](C)[O-].CSC(=O)CN
CSC1(CN)OCN(C)O1	66 ± 3	-33 ± 3
CSCN(C)OC(=O)CN	84 ± 3	-92 ± 3
CSC(=O)CNCN(C)O	96 ± 3	-71 ± 3
CSCN(C)O.NC=C=O	142 ± 3	89 ± 3
C=[N+](C)OC.NCC(=O)[S-]	159 ± 3	127 ± 3
C=NC.CS(=O)C(=O)CN	203 ± 3	-24 ± 3
C=NOC(=O)CN.CSC	307 ± 9	-34 ± 3

* * *

C=C(CCl)NC.C=NC(F)CC
CC/C(F)=N/CCC(CCl)NC	120 ± 4	-104 ± 4
CC/C(F)=N/CC(C)(CCl)NC	146 ± 4	-107 ± 4

* * *

C=N/C(C(=O)O)=C(/C)N
C/N=C(/C(C)=[NH2+])C(=O)[O-]	188 ± 3	109 ± 3
C=N/C=C(/C)N.O=C=O	212 ± 3	-15 ± 3

* * *

C/N=C(/O)NBr
CNC(=O)NBr	132 ± 2	-69 ± 2
Br.C=NC(=N)O	145 ± 3	-30 ± 2
CN=C=NBr.O	242 ± 2	78 ± 2

* * *

C=C/C=C/OC.CSC(=O)CCC(=O)O
C=CCC(OC)O/C(=C\CC(=O)O)SC	181 ± 4	32 ± 4
C=CC(COC)OC(=O)CCC(=O)SC	248 ± 4	-27 ± 4